Calculated reaction path (electronic energies, gas phase; from a machine-learned potential, ±0.8 kcal/mol)

CC(S)[N+](C)(F)[BH-]1CC=C1O → CC(S)N(C)BCC=C=O.F (loss of hydrogen fluoride)

Start (Å)
O -0.45 -0.51 3.30
C -1.12 -0.30 2.13
C -2.39 0.13 1.98
C -2.45 0.11 0.46
B -0.96 -0.57 0.57
H 0.42 -0.84 3.09
H -3.16 0.35 2.71
H -2.56 1.10 0.01
H -3.23 -0.53 0.04
H -0.80 -1.70 0.16
C 2.70 0.03 -0.93
C 1.40 -0.67 -0.59
S 0.79 -1.71 -1.94
N 0.30 0.27 -0.16
C -0.11 1.24 -1.18
F 0.93 1.07 0.84
H 3.03 0.66 -0.12
H 3.46 -0.74 -1.10
H 2.62 0.62 -1.84
H 1.53 -1.32 0.27
H 1.55 -1.13 -2.88
H -0.72 1.98 -0.68
H -0.71 0.70 -1.91
H 0.76 1.70 -1.65

Saddle point (Å), 17.7 kcal/mol above the start
O -0.18 -0.42 2.99
C -1.09 -0.22 2.03
C -2.34 0.21 1.94
C -2.53 0.10 0.43
B -1.04 -0.56 0.37
H 0.60 0.06 2.66
H -3.01 0.57 2.71
H -2.66 1.07 -0.04
H -3.33 -0.56 0.12
H -0.90 -1.76 0.27
C 2.61 -0.13 -0.84
C 1.28 -0.80 -0.56
S 0.74 -1.83 -1.97
N 0.15 0.11 -0.24
C -0.04 1.26 -1.11
F 1.01 1.03 1.04
H 2.89 0.52 -0.02
H 3.36 -0.91 -0.95
H 2.60 0.45 -1.77
H 1.35 -1.45 0.30
H 1.66 -1.38 -2.83
H -0.74 1.93 -0.63
H -0.47 0.89 -2.04
H 0.90 1.76 -1.30

Product (Å), -83.0 kcal/mol from the start
O 0.03 0.06 3.47
C -0.97 0.31 2.91
C -2.08 0.57 2.27
C -2.27 0.19 0.81
B -1.06 -0.66 0.27
H 1.54 0.86 2.81
H -2.83 1.11 2.82
H -2.47 1.10 0.24
H -3.18 -0.42 0.74
H -0.82 -1.70 0.81
C 2.28 -0.43 -0.95
C 0.94 -1.13 -1.10
S 0.77 -1.89 -2.76
N -0.19 -0.28 -0.75
C -0.29 0.95 -1.52
F 2.20 1.22 2.26
H 2.37 -0.00 0.05
H 3.09 -1.14 -1.11
H 2.39 0.38 -1.68
H 0.91 -1.98 -0.43
H 1.43 -0.95 -3.44
H -1.23 1.44 -1.30
H -0.27 0.71 -2.58
H 0.52 1.63 -1.29

Changing bonds at start, saddle and product (Å; atoms numbered as listed): O1–H6 0.96, 0.97, 1.83; C2–B5 1.59, 1.69, 2.82; N14–F16 1.42, 1.80, 4.12; H6–F16 2.99, 1.93, 0.93